Computed reactions, easiest found (electronic energies, gas phase; products apart; closed-shell steps only; machine-learned potential)

product, barrier, reaction energy (kJ/mol)

# O=C(CC(F)(F)F)C(O)F
O[C@]1(CC(F)(F)F)O[C@@H]1F	206 ± 3	76 ± 3
F.O=CC(=O)CC(F)(F)F	216 ± 3	55 ± 3  (loss of hydrogen fluoride)
CC(F)(F)F.O=CF.[C-]#[O+]	279 ± 3	21 ± 3
O/C(=C/C(F)(F)F)C(O)F	291 ± 3	46 ± 3  ([1,3] hydrogen shift)
F.O=C1CC(F)(F)OC1F	326 ± 3	34 ± 3  (loss of hydrogen fluoride)
O/C(F)=C(\O)CC(F)(F)F	336 ± 3	45 ± 3  ([1,3] hydrogen shift)
O/C(F)=C(/O)CC(F)(F)F	349 ± 3	51 ± 3  ([1,3] hydrogen shift)
# CC(C)CC(=O)C(O)P(C)C
CC(C)C(C(=O)CO)P(C)C	490 ± 9	8 ± 3
# CC(=O)C(O)C(C)=O
CC(=O)[C@H]1O[C@@]1(C)O	226 ± 1	73 ± 1
C/C(O)=C\O.C=C=O	230 ± 1	186 ± 1  (loss of ketene)
C=C1O[C@](C)(O)[C@H]1O	248 ± 1	112 ± 1
CC(=O)O/C(C)=C/O	248 ± 2	31 ± 1  ([1,3] shift of a group)
CC(=O)/C(O)=C(/C)O	250 ± 2	10 ± 1  ([1,3] hydrogen shift)
C=C(O)C(O)C(C)=O	296 ± 2	44 ± 1  ([1,3] hydrogen shift)
CC(=O)C=O.CC=O	440 ± 1	108 ± 1  (loss of acetaldehyde)
# C=CC(O)C(=O)Cc1ccco1
C=C[C@H]1O[C@@]2(CC=CO2)CC1=O	257 ± 2	6 ± 2
C=CC(O)/C(O)=C/c1ccco1	308 ± 2	22 ± 2  ([1,3] hydrogen shift)
C=C[C@H]1O[C@H]2C=C[C@H](CC1=O)O2	393 ± 2	282 ± 2
C=CC=O.O=CCc1ccco1	410 ± 2	79 ± 2
# CSCC(=O)C(O)CN
CSC[C@]1(O)NC[C@@H]1O	226 ± 3	65 ± 3
C=C(O)C(=O)CSC.N	251 ± 3	44 ± 3  (loss of ammonia)
CSC/C(O)=C(\O)CN	311 ± 3	29 ± 3  ([1,3] hydrogen shift)
CSCC(=O)/C=C\N.O	327 ± 3	-2 ± 3  (loss of water)
CSCC=O.NCC=O	403 ± 3	91 ± 3
CN.CSCC(=O)C=O	433 ± 3	95 ± 3  (loss of methylamine)
# CC(C)CC(=O)C(O)S
CC(C)C[C@]1(O)S[C@@H]1O	142 ± 3	49 ± 3
CC(C)CC(=O)C=S.O	152 ± 3	70 ± 3  (loss of water)
CC(C)CC(=O)C=O.S	224 ± 3	73 ± 3  (loss of hydrogen sulfide)
CC(C)CC=O.OC=S	312 ± 3	73 ± 3
CC(C)CC(=O)SCO	315 ± 3	-22 ± 3
# NCC(=O)C(O)CC(=O)O
NC[C@]1(O)OC(O)=C[C@H]1O	214 ± 3	79 ± 3
NC[C@]1(O)OC(=O)C[C@@H]1O	216 ± 3	-14 ± 3
NCC1=C(O)CC(O)(O)O1	245 ± 3	91 ± 3
NCC(=O)/C=C/C(=O)O.O	285 ± 3	61 ± 3  (loss of water)
N/C=C(/O)C(O)CC(=O)O	293 ± 3	45 ± 3  ([1,3] hydrogen shift)
NCC(=O)C(O)C=C(O)O	325 ± 3	88 ± 3  ([1,3] hydrogen shift)
# CC#CC(O)C(=O)CCOC
COCCC1OC(C)=C=C1O	252 ± 2	70 ± 2
CC=C=CO.COCC=C=O	281 ± 2	128 ± 2
CC#C/C(O)=C(\O)CCOC	300 ± 2	27 ± 2  ([1,3] hydrogen shift)
# CCCC(=O)C(O)C(C)C
CCC[C@]1(O)O[C@H]1C(C)C	231 ± 2	83 ± 2
CC(C)C=O.CCC.[C-]#[O+]	323 ± 2	92 ± 2
CC(C)C=O.CC/C=C\O	325 ± 2	128 ± 2
CC(C)C=O.CCCC=O	426 ± 2	92 ± 2
# C=C(C)C(O)C(=O)CCF
C=C(C)[C@H]1O[C@]1(O)CCF	235 ± 3	68 ± 3
C=C1C[C@](O)(CCF)[C@@H]1O	267 ± 3	72 ± 3
CC1=C(O)C(CCF)OC1	287 ± 3	15 ± 3
C#CC.O/C=C(/O)CCF	305 ± 3	211 ± 3
C=C=C.O/C=C(/O)CCF	312 ± 3	217 ± 3
C=C(C)C=O.O=CCCF	428 ± 3	76 ± 3
# CC(=O)OC(O)C(=O)CC=O
CC(=O)O.O=CCC(=O)C=O	89 ± 2	56 ± 2  (loss of acetic acid)
CC1(O)OC(O)=C(CC=O)O1	227 ± 2	66 ± 2
CC(=O)OC(O)C(=O)/C=C/O	250 ± 2	4 ± 2  ([1,3] hydrogen shift)
CC(=O)O[C@]1(O)C(=O)C[C@@H]1O	255 ± 2	43 ± 2
CC=O.O=CCC(=O)C(=O)O	302 ± 2	62 ± 2  (loss of acetaldehyde)
CC(=O)OC(O)([C]O)CC=O	312 ± 2	217 ± 2
CC(=O)OC=O.O=CCC=O	389 ± 2	77 ± 2
# COC(=O)CC(=O)CO
COC1(O)CC(=O)CO1	182 ± 2	35 ± 2
CO.O=C1COC(=O)C1	206 ± 2	57 ± 2  (loss of methanol)
COC(=O)CC1(O)CO1	246 ± 2	77 ± 2
COC1(O)C/C(=C/O)O1	251 ± 2	150 ± 2
COC(=O)/C=C(/O)CO	251 ± 2	23 ± 2  ([1,3] hydrogen shift)
C=C(O)OC.O=C=CO	292 ± 2	278 ± 2
CO.O=C=CC(=O)CO	292 ± 2	144 ± 2  (loss of methanol)
COC(=O)C/C(O)=C\O	300 ± 2	43 ± 2  ([1,3] hydrogen shift)